Isomers, calculated energies in kJ/mol (electronic energies, gas phase; best shapes found; ±3 kJ/mol)

| isomer | energy |
|---|---|
| CCC(=O)C(Cl)(CC)OC | 0 |
| CCC(Cl)(/C=C(/C)O)OC | 13 |
| C/C=C(\O)C(Cl)(CC)OC | 33 |

---

| isomer | energy |
|---|---|
| CCC[C@@H]1CC(=N)[C@@H](N)O1 | 0 |
| CCCC(CC#N)OCN | 8 |
| CCC[C@H](C)O[C@H](N)C#N | 25 |
| CCCC(O)CC(=N)C=N | 34 |